[3,3] sigmatropic shift, calculated (gas phase, no zero-point energy; closed-shell steps only)

barrier, reaction energy in kcal/mol
C#CC(C)C(=O)N=O | CC=C=CON=C=O | 33.9 ± 2.1 | -7.0 ± 2.1
CC=C=C(N)N(C)N=S | C/N=N\SC(C)C#CN | 39.2 ± 0.6 | +1.5 ± 0.6
C=CC(F)(Br)N=C=CC | CC(C#N)C/C=C(\F)Br | 26.0 ± 0.6 | -27.7 ± 0.6
C=CNC(=O)C#CNN | N=CCC(=C=C=O)NN | 44.9 ± 0.6 | -4.5 ± 0.6
NC(N)=CCC(F)(Cl)N=O | C=CC(N)(N)O/N=C(/F)Cl | 27.8 ± 0.7 | -2.2 ± 0.7
C=CCCC(=O)F | C=CCOC(=C)F | 55.2 ± 0.5 | +33.4 ± 0.5
C#CCCC(=O)F | C=C=COC(=C)F | 61.2 ± 0.5 | +37.2 ± 0.5
O=C(F)CCc1ccccc1 | C=C(F)OC1C=CC=CC1=C | 74.7 ± 0.8 | +64.3 ± 0.8
C/C=C/OOC(=O)C=O | CC(C=O)OC(=O)C=O | 11.3 ± 2.1 | -71.2 ± 0.4
C#CC(NC)OC(=C)O | CNC=C=CCC(=O)O | 18.9 ± 0.6 | -34.8 ± 0.6
C=C1CC(=C=S)C(C)S1 | C/C=C1\CC(=S)CC1=S | 50.3 ± 2.1 | -10.5 ± 0.7
C=NOSC#CCl | O=NCC(Cl)=C=S | 20.7 ± 0.5 | -21.2 ± 0.5